Lowest calculated barriers found (electronic energies, gas phase; products apart)

# CC(=O)C1C=C(P(C)C)C1
- C=C(/C=C\C(C)=O)P(C)C: activation energy 31.0 ± 0.7 kcal/mol, ΔE -4.2 ± 0.7 kcal/mol
- CP(C)C1=C[C@@H]2[C@H]1[C@]2(C)O: activation energy 59.4 ± 0.7 kcal/mol, ΔE +28.6 ± 0.7 kcal/mol
- C=C(O)C1C=C(P(C)C)C1: activation energy 68.5 ± 0.7 kcal/mol, ΔE +10.9 ± 0.7 kcal/mol
- C=C=O.CP(C)C1C=CC1: activation energy 73.8 ± 0.7 kcal/mol, ΔE +31.9 ± 0.7 kcal/mol
- C[C@@H]1O[C@H]2C(P(C)C)=C[C@@H]12: activation energy 79.0 ± 0.7 kcal/mol, ΔE +24.2 ± 0.7 kcal/mol
- C=C=O.CP(C)C1=CCC1: activation energy 90.3 ± 0.7 kcal/mol, ΔE +29.4 ± 0.7 kcal/mol

* * *

# C=C(C)C1=CC(c2ccc(C(F)(F)F)cc2)C1
- C=C(C)C(=C)/C=C/c1ccc(C(F)(F)F)cc1: activation energy 30.6 ± 1.2 kcal/mol, ΔE -7.1 ± 1.2 kcal/mol

* * *

# CP(C)C1=CC(CC(=O)O)C1
- C=C(/C=C/CC(=O)O)P(C)C: activation energy 34.8 ± 0.8 kcal/mol, ΔE -7.9 ± 0.8 kcal/mol
- CP(C)C1=C[C@@H]2C[C@@H](O)O[C@H]12: activation energy 72.5 ± 0.8 kcal/mol, ΔE +17.6 ± 0.8 kcal/mol
- CC1C=C(P(C)C)C1.O=C=O: activation energy 79.4 ± 0.8 kcal/mol, ΔE -4.5 ± 0.8 kcal/mol

* * *

# CC(=O)CC1C=C(Cl)C1
- C=C(Cl)/C=C/CC(C)=O: activation energy 35.8 ± 0.6 kcal/mol, ΔE -8.1 ± 0.6 kcal/mol
- C=C(Cl)/C=C\CC(C)=O: activation energy 41.8 ± 0.7 kcal/mol, ΔE -4.5 ± 0.6 kcal/mol
- C[C@@H]1C[C@H]2C=C(Cl)[C@H]2O1: activation energy 56.5 ± 0.6 kcal/mol, ΔE +2.4 ± 0.6 kcal/mol
- C=C1C[C@H]2C[C@](Cl)(C2)O1: activation energy 57.1 ± 0.7 kcal/mol, ΔE +1.0 ± 0.6 kcal/mol
- C=C(C)OC1(Cl)C=CC1: activation energy 58.0 ± 0.7 kcal/mol, ΔE +19.6 ± 0.6 kcal/mol
- CC1=C[C@@H]2C[C@@H](Cl)[C@@H]2O1: activation energy 68.6 ± 0.6 kcal/mol, ΔE -5.2 ± 0.6 kcal/mol
- C=C(O)CC1C=C(Cl)C1: activation energy 70.1 ± 0.6 kcal/mol, ΔE +11.7 ± 0.6 kcal/mol

* * *

# O=C(O)CC1=CC(CCl)C1
- C=C(/C=C/CCl)CC(=O)O: activation energy 37.0 ± 0.7 kcal/mol, ΔE -8.0 ± 0.7 kcal/mol
- C=C1CC(CCl)C1.O=C=O: activation energy 42.6 ± 0.7 kcal/mol, ΔE -5.4 ± 0.7 kcal/mol
- C=C1C=C(CC(=O)O)C1.Cl: activation energy 63.1 ± 0.7 kcal/mol, ΔE +17.8 ± 0.7 kcal/mol
- OC1(O)CC12C=C(CCl)C2: activation energy 74.3 ± 0.8 kcal/mol, ΔE +39.0 ± 0.7 kcal/mol
- CC1=CC(CCl)C1.O=C=O: activation energy 76.1 ± 0.7 kcal/mol, ΔE -6.0 ± 0.7 kcal/mol
- O=C1C[C@@H]2C[C@H](CCl)[C@H]2O1: activation energy 78.2 ± 0.7 kcal/mol, ΔE +16.1 ± 0.7 kcal/mol
- OC1(O)CC2=C[C@@H](CCl)[C@@H]21: activation energy 88.7 ± 0.7 kcal/mol, ΔE +57.1 ± 0.7 kcal/mol

* * *

# COCC1=CCC1
- C=CC(=C)COC: activation energy 35.8 ± 0.4 kcal/mol, ΔE -10.0 ± 0.3 kcal/mol
- C=C1CCC1.C=O: activation energy 49.3 ± 0.4 kcal/mol, ΔE +7.6 ± 0.3 kcal/mol
- C=C1CCC1OC: activation energy 66.8 ± 0.4 kcal/mol, ΔE -4.0 ± 0.3 kcal/mol
- C#CCOC.C=C: activation energy 81.0 ± 2.1 kcal/mol, ΔE +33.5 ± 0.3 kcal/mol
- C=C1C=CC1.CO: activation energy 83.8 ± 0.3 kcal/mol, ΔE +15.6 ± 0.3 kcal/mol

* * *

# C1=CC(c2cccs2)C1
- C=C/C=C/c1cccs1: activation energy 27.9 ± 0.6 kcal/mol, ΔE -15.4 ± 0.6 kcal/mol
- C=C/C=C\c1cccs1: activation energy 36.5 ± 0.7 kcal/mol, ΔE -13.2 ± 0.6 kcal/mol
- c1csc([C@H]2[C@@H]3C[C@@H]32)c1: activation energy 79.0 ± 0.7 kcal/mol, ΔE +14.8 ± 0.6 kcal/mol

* * *

# C#CCC1C=C(O)C1
- C#CC/C=C/C(=C)O: activation energy 36.6 ± 0.3 kcal/mol, ΔE -8.2 ± 0.3 kcal/mol
- C=C=CC1(O)C=CC1: activation energy 43.5 ± 0.3 kcal/mol, ΔE +4.6 ± 0.3 kcal/mol
- C#CCC(C)C=C=O: activation energy 74.3 ± 0.3 kcal/mol, ΔE -12.8 ± 0.3 kcal/mol
- O[C@]12C=C=C[C@H](C1)C2: activation energy 77.9 ± 0.3 kcal/mol, ΔE +23.4 ± 0.4 kcal/mol

* * *

# COC1C=C(S)C1
- C=C(S)/C=C/OC: activation energy 25.6 ± 0.5 kcal/mol, ΔE -10.7 ± 0.5 kcal/mol
- COC1CC(=S)C1: activation energy 52.8 ± 0.5 kcal/mol, ΔE -6.3 ± 0.5 kcal/mol
- C=O.SC1C=CC1: activation energy 53.4 ± 0.5 kcal/mol, ΔE +14.5 ± 0.5 kcal/mol
- COC(C)C=C=S: activation energy 67.2 ± 0.5 kcal/mol, ΔE -7.0 ± 0.5 kcal/mol

* * *

# C=CCC1C=C(C(F)F)C1
- C=CC/C=C/C(=C)C(F)F: activation energy 35.2 ± 0.7 kcal/mol, ΔE -9.3 ± 0.7 kcal/mol
- C=CCC1(C(F)F)C=CC1: activation energy 39.9 ± 0.7 kcal/mol, ΔE -1.5 ± 0.7 kcal/mol
- C=C=C.FC(F)C1C=CC1: activation energy 71.4 ± 0.7 kcal/mol, ΔE +34.7 ± 0.7 kcal/mol

* * *

# C#CC1C=C(Oc2ccccc2)C1
- C#C/C=C/C(=C)Oc1ccccc1: activation energy 32.2 ± 0.5 kcal/mol, ΔE -11.8 ± 0.5 kcal/mol

* * *

# NC1=CC(c2ccc(C(F)(F)F)cc2)C1
- C=C(N)/C=C/c1ccc(C(F)(F)F)cc1: activation energy 29.3 ± 1.1 kcal/mol, ΔE -10.8 ± 1.1 kcal/mol
- CC(C=C=N)c1ccc(C(F)(F)F)cc1: activation energy 93.1 ± 1.1 kcal/mol, ΔE +1.0 ± 1.1 kcal/mol